Computed reactions, easiest found (gas phase, electronic energies; products apart, ions in contact)

reactant: CSCC(N)(CS)C(=N)Cl
product: CSCC1(N)CSC1=N.Cl
barrier: 38 ± 1 kcal/mol
reaction energy: 11 ± 1 kcal/mol

reactant: CSCC(N)(CS)C(=N)Cl
product: CSCC(N)(C#N)CS.Cl
barrier: 38 ± 1 kcal/mol
reaction energy: 6 ± 1 kcal/mol

reactant: CSCC(N)(CS)C(=N)Cl
product: CSC[C@]1(N)CS[C@@]1(N)Cl
barrier: 40 ± 1 kcal/mol
reaction energy: 4 ± 1 kcal/mol

reactant: CSCC(N)(CS)C(=N)Cl
product: CSCC(=N)CS.Cl.[C-]#[NH+]
barrier: 52 ± 1 kcal/mol
reaction energy: 41 ± 1 kcal/mol

reactant: CSCC(N)(CS)C(=N)Cl
product: C=[S+]C.[NH-]/C(Cl)=C(/N)CS
barrier: 70 ± 2 kcal/mol
reaction energy: 65 ± 2 kcal/mol

reactant: CSCC(N)(CS)C(=N)Cl
product: C=S.CSCC(N)C(=N)Cl
barrier: 97 ± 1 kcal/mol
reaction energy: 30 ± 1 kcal/mol

reactant: CSCC(N)(CS)C(=N)Cl
product: CSC.N=C(Cl)C(=N)CS
barrier: 105 ± 1 kcal/mol
reaction energy: 23 ± 1 kcal/mol

reactant: CSCC(N)(CS)C(=N)Cl
product: CS.CSCC(=N)C(=N)Cl
barrier: 109 ± 1 kcal/mol
reaction energy: 20 ± 1 kcal/mol